Calculated reaction path (electronic energies, gas phase; machine-learned potential, ±0.6 kcal/mol)

BrC1CC=C[SiH2]1 → Br[SiH]1C=CCC1

Start (Å)
Br 1.9 -0.5 1.7
C 0.1 0.2 1.1
C -0.7 -0.9 0.6
C -0.5 -1.1 -0.9
C 0.1 -0.1 -1.6
Si 0.4 1.3 -0.4
H -0.3 0.7 2.0
H -1.8 -0.7 0.8
H -0.5 -1.9 1.1
H -0.9 -2.0 -1.4
H 0.2 -0.1 -2.6
H -0.5 2.4 -0.4
H 1.8 1.9 -0.4

Saddle point (Å), 51.0 kcal/mol above the start
Br 2.4 -0.4 1.2
C -0.2 0.4 1.1
C -1.0 -0.8 0.6
C -0.6 -1.0 -0.9
C 0.3 -0.2 -1.5
Si 0.8 1.0 -0.2
H -0.4 0.8 2.1
H -2.1 -0.6 0.7
H -0.8 -1.6 1.2
H -1.1 -1.9 -1.4
H 0.6 -0.4 -2.5
H -0.6 1.8 -0.2
H 1.8 2.1 -0.4

Product (Å), -38.6 kcal/mol from the start
Br 2.9 -0.1 0.9
C -0.4 0.6 1.0
C -1.2 -0.6 0.4
C -0.6 -0.9 -1.0
C 0.5 -0.4 -1.4
Si 1.1 0.7 -0.1
H -0.2 0.5 2.0
H -2.2 -0.4 0.3
H -1.1 -1.5 1.0
H -1.2 -1.7 -1.6
H 1.0 -0.6 -2.3
H -1.0 1.5 0.9
H 1.5 2.1 -0.5

Changing bonds at start, saddle and product (Å; atoms numbered as listed): Br1–C2 1.96, 2.70, 3.42; Si6–H12 1.48, 1.63, 2.44; Br1–Si6 3.11, 2.55, 2.23; C2–H12 2.80, 2.01, 1.09


C#C/C=C(/N)COC(C)=S → C[C@@]12C=C=C[C@@](N)(CO1)S2

Start (Å)
C 1.2 3.3 0.8
C 1.5 2.1 0.9
C 1.8 0.7 1.0
C 0.9 -0.3 1.1
N 1.3 -1.6 1.3
C -0.5 -0.0 1.0
O -1.0 0.1 -0.4
C -1.3 -0.9 -1.1
C -1.8 -0.5 -2.5
S -1.3 -2.5 -0.6
H 0.9 4.3 0.6
H 2.9 0.5 1.1
H 2.3 -1.8 1.2
H 0.7 -2.3 0.9
H -1.1 -0.8 1.4
H -0.8 0.9 1.4
H -2.1 -1.3 -3.1
H -1.0 0.1 -2.9
H -2.7 0.2 -2.3

Saddle point (Å), 36.5 kcal/mol above the start
C 0.8 1.5 -1.0
C 1.6 1.0 -0.2
C 1.9 -0.1 0.6
C 0.7 -0.7 1.2
N 0.8 -1.7 2.0
C -0.6 0.1 1.3
O -1.2 0.6 0.2
C -0.7 0.2 -1.0
C -1.4 0.7 -2.2
S -0.1 -1.4 -1.0
H 0.4 2.5 -1.3
H 2.8 -0.6 0.6
H 1.6 -2.3 1.9
H -0.0 -2.3 2.1
H -1.3 -0.5 1.9
H -0.4 1.0 1.9
H -0.9 0.5 -3.1
H -1.6 1.8 -2.1
H -2.4 0.2 -2.3

Product (Å), 16.4 kcal/mol from the start
C 0.6 1.5 -0.8
C 1.7 1.0 -0.1
C 1.8 -0.1 0.6
C 0.5 -0.8 1.0
N 0.7 -1.8 1.9
C -0.6 0.2 1.3
O -1.3 0.7 0.2
C -0.5 0.4 -1.0
C -1.3 0.6 -2.2
S 0.0 -1.3 -0.8
H 0.3 2.5 -0.9
H 2.7 -0.7 0.5
H 1.5 -2.4 1.7
H -0.2 -2.4 2.0
H -1.3 -0.3 2.0
H -0.2 1.1 1.9
H -0.8 0.4 -3.1
H -1.7 1.7 -2.2
H -2.2 0.0 -2.2

Changing bonds at start, saddle and product (Å; atoms numbered as listed): C1–C8 5.22, 2.01, 1.56; C4–S10 3.58, 2.46, 1.90